Addition, calculated barrier and reaction energy (electronic energies, gas phase; relative to separate molecules; closed-shell steps only; ±3 kJ/mol)

barrier, reaction energy in kJ/mol
C#CC(Cl)CO.O=CCBr → C=C(O/C=C\Br)C(Cl)CO: 157, -99
C=C(C)N1NO1.C[C@@H](Cl)[C@H](O)Br → C[C@@H](Cl)[C@@H](Br)OC(C)(C)N1NO1: 188, -80
C#CC(=C)O.C=C1CCP1 → C#CC(=O)CCC1CCP1: 109, -139
COn1cnc(Br)c1.FC1(F)C=CC1 → CON1CN=C(Br)C1C1=CCC1(F)F: 215, -34
C#CC(Cl)CO.O=CCBr → C#C[C@@H](Cl)[C@H](O)[C@@H](O)CBr: 341, -75
C=C(N)C(=O)O.CC1=C(S)SC1 → C[C@](N)(C(=O)O)[C@]1(C)CSC1=S: 41, -135